c1ccc(-c2ccncc2)nc1 with 5 partners: lowest computed barriers found (electronic energies, gas phase; reactants and products apart)

- phosphaethene → C1=C[C@@H]2CP[C@H]1N=C2c1ccncc1 (barrier 61 ± 4 kJ/mol, reaction energy -56 ± 4 kJ/mol)
- silane → [SiH3]C1C=CCN=C1c1ccncc1 (barrier 175 ± 4 kJ/mol, reaction energy +8 ± 4 kJ/mol)
- 1,3-butadiene → C/C=C\Cc1ccnc(-c2ccncc2)c1 (barrier 189 ± 10 kJ/mol, reaction energy -101 ± 5 kJ/mol)
- hydrogen fluoride → F.[c-]1cccc(-c2ccncc2)[nH+]1 (barrier 117 ± 4 kJ/mol, reaction energy +187 ± 4 kJ/mol)
- hydrogen chloride → ClC1C=C(c2ccccn2)C=CN1 (barrier 38 ± 4 kJ/mol, reaction energy +25 ± 4 kJ/mol)